Substituent effects on [R]C=CC(=O)O (ring closure (ring of 4)), computed (electronic energies, gas phase; closed-shell steps only; lowest routes found; from a machine-learned potential)

R = trifluoromethyl: O=C(O)/C=C/C(F)(F)F → OC1=CC(C(F)(F)F)O1

| R | barrier (kcal/mol) | reaction energy (kcal/mol) |
|---|---|---|
| ethyl | 60.0 ± 0.3 | 40.3 ± 0.3 |
| 4-fluorophenyl | 59.8 ± 0.8 | 45.1 ± 0.8 |
| dimethylphosphino | 56.8 ± 0.6 | 42.1 ± 0.6 |
| oxiranyl | 59.9 ± 0.3 | 42.3 ± 0.3 |
| trifluoromethoxy | 52.3 ± 0.7 | 38.1 ± 0.7 |
| trifluoromethyl | 65.4 ± 0.6 | 40.0 ± 0.6 |